[R]C=N with phosphine (addition): computed barriers for 13 substituents R (gas phase, no zero-point energy; relative to separate molecules; lowest routes found; ±0.4 kcal/mol)

R = methoxy: COC=N.P → COC(N)P

R,barrier relative to R = H / kcal/mol,reaction energy / kcal/mol
silyl,-4.0,-22.6
acetoxy,+9.1,-17.0
propynyl,-3.2,-16.5
bromo,+9.0,-19.7
chloro,+9.0,-18.9
methoxy,+9.9,-7.1
methylthio,+2.0,-14.5
H,0.0,-21.7
isopropenyl,-2.3,-14.6
vinyl,-2.9,-15.1
acetamido,+9.9,-10.6
difluoromethyl,+2.7,-22.2
2-hydroxyethyl,-0.9,-13.9
(R = H: 35.9 kcal/mol)